Computed activation energies (gas phase, electronic energies; relative to separate molecules; closed-shell steps only; from a machine-learned potential)

{"reactant": "OC1=CN2CCC(=C1)C2", "reactions_kcal_mol": [{"product": "OC1=CC2(CC2)CN=C1", "barrier": 18.6, "error": 0.7, "type": "[1,5] shift of a group"}, {"product": "C=C1C=C(O)C=NCC1", "barrier": 28.1, "error": 0.8, "type": "ring opening"}, {"product": "O=C1C=C2CCN(C1)C2", "barrier": 56.8, "error": 0.7, "type": "[1,3] hydrogen shift"}, {"product": "OC1C=C2[CH-][N+](=C1)CC2", "barrier": 64.8, "error": 0.7, "type": "hydrogen shift"}, {"product": "OC1=CC2=CN(CC2)C1", "barrier": 74.0, "error": 2.1, "type": "[1,5] hydrogen shift"}]}

---

{"reactant": "C=C(S)C1CN1.C=CC/C=C\\Br", "reactions_kcal_mol": [{"product": "C[C@@H](C/C=C\\Br)CC(=S)[C@@H]1CN1", "barrier": 23.6, "error": 0.8, "type": "addition"}, {"product": "S=C(CCCC/C=C\\Br)C1CN1", "barrier": 25.8, "error": 0.8, "type": "addition"}, {"product": "C[C@@](S)(C/C=C\\C=C/Br)[C@H]1CN1", "barrier": 38.5, "error": 0.8, "type": "addition"}, {"product": "C=C(S[C@@H](C)C/C=C\\Br)[C@H]1CN1", "barrier": 47.1, "error": 0.8, "type": "addition"}]}

---

{"reactant": "C=NC(C)(O)C(=S)CC", "reactions_kcal_mol": [{"product": "C#N.CC/C(S)=C(\\C)O", "barrier": 34.1, "error": 0.6, "type": "loss of hydrogen cyanide"}, {"product": "C=N.CCC(=S)C(C)=O", "barrier": 45.7, "error": 0.6}, {"product": "C=NC(C)(O)/C(S)=C\\C", "barrier": 62.3, "error": 0.6, "type": "[1,3] hydrogen shift"}, {"product": "C/N=C(/C)O.CC=C=S", "barrier": 62.8, "error": 0.6}, {"product": "C.C=NC(=O)C(=S)CC", "barrier": 93.4, "error": 0.7, "type": "loss of methane"}]}

---

{"reactant": "F[C@@H]1C[C@H]2CON2C1", "reactions_kcal_mol": [{"product": "C=O.FC1CC=NC1", "barrier": 40.2, "error": 2.1, "type": "retro-[2+2] cycloaddition"}]}